Easiest reactions found, calculated (gas phase, electronic energies; relative to separate molecules; products apart, ions in contact; closed-shell steps only; machine-learned potential)

Start: C[C@@H](O)[C@H]1SC[C@@]1(C)F

| product | reaction energy (kcal/mol) | barrier (kcal/mol) | kind |
|---|---|---|---|
| C/C(F)=C/C(C)O.C=S | +33.0 ± 0.6 | 63.9 ± 2.1 | retro-[2+2] cycloaddition |
| CC1=CS[C@@H]1[C@@H](C)O.F | +16.5 ± 0.6 | 65.5 ± 0.6 | loss of hydrogen fluoride |
| C[C@@H]1SC[C@@](C)(F)[C@H]1O | -15.6 ± 0.6 | 66.6 ± 0.6 |  |
| C/C=C1\SCC1(C)F.O | +11.6 ± 0.6 | 71.5 ± 0.6 | loss of water |
| C=C(F)CSCC(C)O | +8.5 ± 0.6 | 104.8 ± 0.6 |  |

Start: C1=CC=CSN=1.CCN(N)CC

| product | reaction energy (kcal/mol) | barrier (kcal/mol) | kind |
|---|---|---|---|
| C1=CC=CS[NH+]=1.CCN([NH-])CC | +6.8 ± 2.2 | 21.1 ± 2.2 | hydrogen transfer between molecules |

Start: [BH3-][O+]1CC1CBr

| product | reaction energy (kcal/mol) | barrier (kcal/mol) | kind |
|---|---|---|---|
| BOC/C=C\Br.[H][H] | -21.6 ± 0.4 | 40.9 ± 0.4 | loss of hydrogen |
| BOCCCBr | -61.4 ± 0.4 | 42.8 ± 0.5 |  |
| BOC(C)CBr | -64.2 ± 0.4 | 43.0 ± 0.5 |  |
| BO.C=CCBr | -46.2 ± 0.4 | 49.9 ± 0.6 |  |

Start: COC([O-])(O)OCC(F)(F)F

| product | reaction energy (kcal/mol) | barrier (kcal/mol) | kind |
|---|---|---|---|
| COC(=O)O.[O-]CC(F)(F)F | +6.8 ± 0.8 | 7.4 ± 0.8 | dissociation |
| O.[CH2-]OC(=O)OCC(F)(F)F | +29.2 ± 0.8 | 31.3 ± 0.8 | loss of water |
| COC(=O)OCC(O)(F)F.[F-] | -3.2 ± 0.8 | 48.5 ± 0.8 | loss of fluoride |
| COC(=O)[O-].OCC(F)(F)F | -31.2 ± 0.8 | 63.6 ± 0.8 |  |
| COC(=O)OCO.F[C-](F)F | +31.9 ± 0.8 | 67.1 ± 0.8 |  |
| CO.O=C([O-])OCC(F)(F)F | -28.0 ± 0.8 | 68.9 ± 0.8 | loss of methanol |

Start: C[C@@H]1CC(=O)S[C@@]2(C)N[C@@]12N

| product | reaction energy (kcal/mol) | barrier (kcal/mol) | kind |
|---|---|---|---|
| CC(=S)[C@@]1(N)NC(=O)C[C@H]1C | -18.0 ± 0.8 | 29.8 ± 0.8 |  |
| C[C@@H]1CC(=O)S[C@@]2(C)N=C12.N | +29.7 ± 0.8 | 56.1 ± 0.8 | loss of ammonia |
| C[C@@H]1CC(=O)S[C@@](C)(N)C1=N | -11.7 ± 0.8 | 59.3 ± 0.8 |  |
| C[C@H](C=C=O)[C@]1(N)N[C@]1(C)S | +29.4 ± 0.8 | 70.2 ± 0.8 |  |

Start: CCN(O)/C(C)=C/N

| product | reaction energy (kcal/mol) | barrier (kcal/mol) | kind |
|---|---|---|---|
| C/C=N\C(C)=C\N.O | -26.1 ± 0.6 | 48.0 ± 2.1 | loss of water |

Start: CO/N=C/C1(C)OC1=S

| product | reaction energy (kcal/mol) | barrier (kcal/mol) | kind |
|---|---|---|---|
| CO/N=C/C(=S)C(C)=O | -18.1 ± 0.6 | 51.9 ± 0.6 |  |

Start: CC(C)C1COC1=S

| product | reaction energy (kcal/mol) | barrier (kcal/mol) | kind |
|---|---|---|---|
| C=CC(C)C.O=C=S | -16.1 ± 0.6 | 44.6 ± 0.6 | retro-[2+2] cycloaddition |
| C=O.CC(C)C=C=S | +30.0 ± 0.6 | 67.0 ± 0.6 | retro-[2+2] cycloaddition |
| CC(C)C1=C(S)OC1 | +21.3 ± 0.6 | 68.5 ± 0.6 |  |
| CC(C)C(=C=S)CO | +9.6 ± 0.6 | 83.6 ± 0.6 |  |